[4+2] cycloaddition, calculated reaction energy and barrier (gas phase, electronic energies; relative to separate molecules; closed-shell steps only; from a machine-learned potential, ±0.9 kcal/mol)

reaction energy, barrier in kcal/mol
C/C=N/C=C=S.CC#Cc1cn(O)ooo1 | C/C=N/C=C1/SC2C(=C=C1C)OOON2O | -33.5 | 16.1
C#COB(C)O.FC#CC(=S)N1OS1 | CB(O)OC1=CSC(N2OS2)=C=C1F | -68.7 | 21.1
C#C/C(Br)=C/O.C=C(O)B(C)O | CB(O)[C@@]1(O)CC=C=C(Br)[C@@H]1O | -6.6 | 24.8
C=C1C=CNC1.C=C=C(F)NN | NN/C(F)=C1/CCC2=CC1NC2 | -5.4 | 31.2
CC/C(F)=C\Cl.S=C1C=CCO1 | CC[C@@]1(F)SC2=C[C@H](CO2)[C@H]1Cl | 17.4 | 44.1
C=CCP(C)N.O=c1oocc1[SiH3] | CP(N)C[C@@H]1COC2=C([SiH3])[C@@H]1OO2 | 55.1 | 68.2